Calculated reactions, lowest barriers found (gas phase, no zero-point energy; products apart; closed-shell steps only; from a machine-learned potential)

reactant: CC(C)C(C)OCC=O
product: C=CO.CC(=O)C(C)C
barrier: 57 ± 1 kcal/mol
reaction energy: 5 ± 1 kcal/mol

reactant: CC(C)C(C)OCC=O
product: C=CC(C)C.O=CCO
barrier: 67 ± 1 kcal/mol
reaction energy: 15 ± 1 kcal/mol

reactant: CC(C)C(C)OCC=O
product: CC(C)C(C)O/C=C/O
barrier: 70 ± 1 kcal/mol
reaction energy: 8 ± 1 kcal/mol

reactant: CC(C)C(C)OCC=O
product: C[C@@H]1OC[C@@H](O)C1(C)C
barrier: 73 ± 1 kcal/mol
reaction energy: -12 ± 1 kcal/mol

reactant: CC(C)C(C)OCC=O
product: C=O.[CH2-]/[O+]=C(\C)C(C)C
barrier: 76 ± 1 kcal/mol
reaction energy: 73 ± 1 kcal/mol

reactant: CC(C)C(C)OCC=O
product: CCC(C)C.O=CC=O
barrier: 90 ± 2 kcal/mol
reaction energy: 10 ± 1 kcal/mol

---

reactant: F[C@@]12CO[C@@H](C=N1)O2
product: C=O.Fc1ncco1
barrier: 30 ± 1 kcal/mol
reaction energy: 7 ± 1 kcal/mol

reactant: F[C@@]12CO[C@@H](C=N1)O2
product: O=CC1N=C(F)CO1
barrier: 37 ± 1 kcal/mol
reaction energy: -4 ± 1 kcal/mol

reactant: F[C@@]12CO[C@@H](C=N1)O2
product: [C-]#[N+]C1(F)COCO1
barrier: 69 ± 1 kcal/mol
reaction energy: 11 ± 1 kcal/mol

reactant: F[C@@]12CO[C@@H](C=N1)O2
product: OCC1(F)N=C=CO1
barrier: 86 ± 1 kcal/mol
reaction energy: 63 ± 2 kcal/mol